Calculated reactions, lowest barriers found (gas phase, no zero-point energy; reactants and products apart; ±0.6 kcal/mol)

Reactant: CC1=C[C@@](C)(F)[C@@H](C)C1
Product: CC1=CC(C)C(C)=C1.F
Barrier: 49.3 kcal/mol
Reaction energy: +13.0 kcal/mol

Reactant: CC1=C[C@@](C)(F)[C@@H](C)C1
Product: C=C1C=C(C)CC1C.F
Barrier: 49.7 kcal/mol
Reaction energy: +13.8 kcal/mol

Reactant: CC1=C[C@@](C)(F)[C@@H](C)C1
Product: CC#CC(C)(F)C(C)C
Barrier: 112.2 kcal/mol
Reaction energy: +31.3 kcal/mol

Reactant: C=C(S)C(C)F.C=C[C@@H]1C[C@@H]1O
Product: C[C@@H](F)C(=S)CCC[C@@H]1C[C@@H]1O
Barrier: 25.8 kcal/mol
Reaction energy: -25.8 kcal/mol

Reactant: C=C1O/C1=C/S
Product: CC(=O)C1=CS1
Barrier: 45.3 kcal/mol
Reaction energy: -14.2 kcal/mol